Calculated reactions, lowest barriers found (electronic energies, gas phase; products apart; closed-shell steps only)

O=C1O[C@@]2(O)CC[C@@H]1C=N2
  O=C=O.OC1=NC=CCC1   barrier 26.3 ± 0.7 kcal/mol; ΔE -6.3 ± 0.7 kcal/mol  (retro-[4+2] cycloaddition)
  N=CC1CCC(=O)OC1=O   barrier 48.2 ± 0.7 kcal/mol; ΔE 1.9 ± 0.7 kcal/mol
  C=C.O=c1ccnc(O)o1   barrier 49.1 ± 0.7 kcal/mol; ΔE 26.7 ± 0.7 kcal/mol  (retro-[4+2] cycloaddition)

C=C=CCCSCC
  C#CC.C=CSCC   barrier 53.7 ± 0.6 kcal/mol; ΔE 21.8 ± 0.6 kcal/mol
  C=C.C=C=CCCS   barrier 76.3 ± 0.6 kcal/mol; ΔE 25.1 ± 0.6 kcal/mol  (loss of ethylene)

CCC1=NN1CC
  C/C=N/C(=N)CC   barrier 30.7 ± 2.1 kcal/mol; ΔE -48.9 ± 0.5 kcal/mol
  CCN=C=NCC   barrier 35.5 ± 2.1 kcal/mol; ΔE -40.9 ± 0.5 kcal/mol
  C=C.CCC1=NN1   barrier 46.0 ± 0.5 kcal/mol; ΔE 24.1 ± 0.5 kcal/mol  (loss of ethylene)
  C=C.CCC1N=N1   barrier 52.0 ± 0.5 kcal/mol; ΔE 10.0 ± 0.5 kcal/mol  (loss of ethylene)
  CCN1C(=N)C1C   barrier 56.3 ± 2.1 kcal/mol; ΔE -21.1 ± 0.5 kcal/mol
  C/C=N\C(=N)CC   barrier 72.1 ± 0.5 kcal/mol; ΔE -47.8 ± 0.5 kcal/mol
  CCN1C/C1=N\C   barrier 78.7 ± 2.1 kcal/mol; ΔE -11.9 ± 0.5 kcal/mol

CO[C@@H](C)/C=N/[C@H](C)C(C)=O
  C/C=C/NC(C)C(C)=O.C=O   barrier 54.3 ± 0.8 kcal/mol; ΔE 13.3 ± 0.8 kcal/mol  (loss of formaldehyde)
  C/C=C(/C)O.COC(C)C#N   barrier 54.7 ± 0.8 kcal/mol; ΔE 12.3 ± 0.8 kcal/mol
  COC(C)/C=N/C(C)=C(\C)O   barrier 72.8 ± 0.8 kcal/mol; ΔE 10.8 ± 0.8 kcal/mol  ([1,3] hydrogen shift)

CCN1C(C)=CCCP1CC
  C=C.CCP1CCCC(C)=N1   barrier 60.3 ± 0.8 kcal/mol; ΔE 19.5 ± 0.8 kcal/mol  (loss of ethylene)

CC1=C(Br)OC[SiH2]C1N
  C[C@@]1(C(=O)Br)C[SiH2][C@@H]1N   barrier 46.6 ± 2.1 kcal/mol; ΔE -15.0 ± 0.6 kcal/mol  ([1,3] shift of a group)
  CC1=C(Br)OC[SiH-]C1[NH3+]   barrier 52.2 ± 0.6 kcal/mol; ΔE 39.6 ± 0.6 kcal/mol  ([1,3] hydrogen shift)
  CC1=C[SiH2]COC1(N)Br   barrier 60.6 ± 0.6 kcal/mol; ΔE -14.8 ± 0.6 kcal/mol  ([1,3] shift of a group)